Easiest reactions found, calculated (gas phase, electronic energies; relative to separate molecules; from a machine-learned potential, ±0.8 kcal/mol)

reaction, barrier, reaction energy (kcal/mol)
NOC1=CCS1.O=C1C=NC1 -> NO[C@@H]1SC[C@H]1[C@@H]1N=CC1=O | 26 | -28